Calculated reactions, lowest barriers found (gas phase, no zero-point energy; reactants and products apart; closed-shell steps only)

reactant: C=P(C)(C)C.N#C/C=C\CN
product: CP1(C)(C)CC(CN)C1C#N
barrier: 37 ± 3 kJ/mol
reaction energy: -74 ± 3 kJ/mol

reactant: C=P(C)(C)C.N#C/C=C\CN
product: CP(C)(C)(C)/C(C#N)=C/CN
barrier: 81 ± 3 kJ/mol
reaction energy: -7 ± 3 kJ/mol

reactant: C=P(C)(C)C.N#C/C=C\CN
product: C[PH](C)(C)CN=C=C=CCN
barrier: 323 ± 3 kJ/mol
reaction energy: 207 ± 3 kJ/mol

---

reactant: N#CCC(C(N)=O)c1ccccc1
product: N#CCC(C(=N)O)c1ccccc1
barrier: 204 ± 4 kJ/mol
reaction energy: 56 ± 4 kJ/mol

reactant: N#CCC(C(N)=O)c1ccccc1
product: N#CCCc1ccccc1.N=C=O
barrier: 365 ± 4 kJ/mol
reaction energy: 70 ± 4 kJ/mol

---

reactant: C#N.N#C/C=C/N
product: N#CC(C=N)C=N
barrier: 117 ± 2 kJ/mol
reaction energy: -1 ± 2 kJ/mol

reactant: C#N.N#C/C=C/N
product: NC1C=C=NC=N1
barrier: 198 ± 2 kJ/mol
reaction energy: 162 ± 2 kJ/mol

reactant: C#N.N#C/C=C/N
product: C=NC(C#N)C=N
barrier: 203 ± 2 kJ/mol
reaction energy: 25 ± 2 kJ/mol

reactant: C#N.N#C/C=C/N
product: N=CN=C=C=CN
barrier: 214 ± 2 kJ/mol
reaction energy: 113 ± 2 kJ/mol

reactant: C#N.N#C/C=C/N
product: N#CC(N)C=C=N
barrier: 214 ± 2 kJ/mol
reaction energy: 33 ± 2 kJ/mol

reactant: C#N.N#C/C=C/N
product: NC1C=C=NN=C1
barrier: 262 ± 2 kJ/mol
reaction energy: 249 ± 2 kJ/mol

---

reactant: C=CC#N
product: [C-]#[N+]C=C
barrier: 251 ± 1 kJ/mol
reaction energy: 94 ± 1 kJ/mol

reactant: C=CC#N
product: C=C=C=N
barrier: 458 ± 1 kJ/mol
reaction energy: 166 ± 1 kJ/mol

reactant: C=CC#N
product: N=C1C=C1
barrier: 471 ± 1 kJ/mol
reaction energy: 209 ± 1 kJ/mol

reactant: C=CC#N
product: C#C.[C-]#[NH+]
barrier: 509 ± 1 kJ/mol
reaction energy: 248 ± 1 kJ/mol

reactant: C=CC#N
product: C1=C2NC12
barrier: 529 ± 1 kJ/mol
reaction energy: 353 ± 1 kJ/mol

---

reactant: C/C=C\C#N.C=CN(C)C
product: C=C[C@H](C#N)[C@H](C)N(C)C
barrier: 133 ± 3 kJ/mol
reaction energy: -58 ± 3 kJ/mol

reactant: C/C=C\C#N.C=CN(C)C
product: C=CC(C#N)CCN(C)C
barrier: 170 ± 3 kJ/mol
reaction energy: -60 ± 3 kJ/mol

---

reactant: CC(=S)/C(=C\P)C(=O)O
product: CC1=C(C(=O)O)CPS1
barrier: 125 ± 3 kJ/mol
reaction energy: -142 ± 3 kJ/mol

reactant: CC(=S)/C(=C\P)C(=O)O
product: O=C(O)/C(CP)=C1/CS1
barrier: 260 ± 9 kJ/mol
reaction energy: 29 ± 3 kJ/mol

---

reactant: COC/C=C/C#N.O=CO
product: COCCC(C#N)OC=O
barrier: 189 ± 3 kJ/mol
reaction energy: -38 ± 3 kJ/mol

---

reactant: Br.N#C/C=C\c1ccco1
product: N#CCC(Br)c1ccco1
barrier: 122 ± 3 kJ/mol
reaction energy: -60 ± 3 kJ/mol

reactant: Br.N#C/C=C\c1ccco1
product: N#C/C=C\C1=CC(Br)CO1
barrier: 132 ± 3 kJ/mol
reaction energy: -4 ± 3 kJ/mol

reactant: Br.N#C/C=C\c1ccco1
product: N#C/C=C\C1(Br)CC=CO1
barrier: 139 ± 3 kJ/mol
reaction energy: 14 ± 3 kJ/mol

reactant: Br.N#C/C=C\c1ccco1
product: N=C=CC(Br)c1ccco1
barrier: 148 ± 3 kJ/mol
reaction energy: 49 ± 3 kJ/mol

reactant: Br.N#C/C=C\c1ccco1
product: N#C/C=C\C1=CCC(Br)O1
barrier: 151 ± 3 kJ/mol
reaction energy: -5 ± 3 kJ/mol

reactant: Br.N#C/C=C\c1ccco1
product: N#CC(Br)Cc1ccco1
barrier: 202 ± 9 kJ/mol
reaction energy: -46 ± 3 kJ/mol

---

reactant: O=C(O)C([SiH3])c1ccccc1
product: O=C=O.[SiH3]/C=C1\C=CC=CC1
barrier: 231 ± 3 kJ/mol
reaction energy: 109 ± 3 kJ/mol

reactant: O=C(O)C([SiH3])c1ccccc1
product: O=C=O.[SiH3]Cc1ccccc1
barrier: 298 ± 3 kJ/mol
reaction energy: -24 ± 3 kJ/mol

reactant: O=C(O)C([SiH3])c1ccccc1
product: O=C1O[C@H]2C=CC=C[C@@H]2[C@H]1[SiH3]
barrier: 352 ± 3 kJ/mol
reaction energy: 139 ± 3 kJ/mol

---

reactant: C#CC/C=C/C#N.C=CC(=C)OC
product: C#CC[C@H]1CC=C(OC)C[C@@H]1C#N
barrier: 106 ± 4 kJ/mol
reaction energy: -185 ± 4 kJ/mol

---

reactant: C=CC#N.[N-]=[N+]=N
product: N#CC1CNN=N1
barrier: 81 ± 2 kJ/mol
reaction energy: -82 ± 2 kJ/mol

reactant: C=CC#N.[N-]=[N+]=N
product: N#CC1CN=NN1
barrier: 85 ± 2 kJ/mol
reaction energy: -85 ± 2 kJ/mol

reactant: C=CC#N.[N-]=[N+]=N
product: C=CC(=N)N=[N+]=[N-]
barrier: 99 ± 2 kJ/mol
reaction energy: -45 ± 2 kJ/mol

reactant: C=CC#N.[N-]=[N+]=N
product: C=Cc1nnn[nH]1
barrier: 116 ± 2 kJ/mol
reaction energy: -100 ± 2 kJ/mol

reactant: C=CC#N.[N-]=[N+]=N
product: CC(C#N)N=[N+]=[N-]
barrier: 123 ± 2 kJ/mol
reaction energy: -67 ± 2 kJ/mol

reactant: C=CC#N.[N-]=[N+]=N
product: N#CCCN=[N+]=[N-]
barrier: 125 ± 2 kJ/mol
reaction energy: -74 ± 2 kJ/mol

---

reactant: CC/N=C(/CO)N(CO)OO
product: C=O.CCN/C(CO)=N\OO
barrier: 243 ± 3 kJ/mol
reaction energy: 59 ± 3 kJ/mol